[1,3] hydrogen shift, calculated barrier and reaction energy (gas phase, electronic energies; closed-shell steps only)

(barrier, reaction energy; kcal/mol)
NC1=C=CC(CF)CC1>>N=C1C=CC(CF)CC1  28.1 ± 0.7  -41.1 ± 0.6
NN(C(=O)S)C(C=O)CBr>>NN(C(O)=S)C(C=O)CBr  29.6 ± 0.7  +2.3 ± 0.7
N#Cc1ccc(CC(=O)[O-])cc1>>N#Cc1ccc(/C=C(\[O-])O)cc1  41.2 ± 0.8  +2.4 ± 0.8
CS(=O)(=O)CC(=O)[O-]>>CS(=O)([O-])=CC(=O)O  42.0 ± 0.6  +6.7 ± 0.6
CCC(C)(C)S(C)=O>>[CH2-][S+](O)C(C)(C)CC  49.1 ± 0.6  +28.3 ± 0.6
NC(=O)CC(=O)[O-]>>NC(=O)/C=C(/[O-])O  49.6 ± 0.5  +9.9 ± 0.5
O=C([O-])COC(F)(F)F>>[O-]/C(O)=C\OC(F)(F)F  50.6 ± 0.6  +24.4 ± 0.6
O=C([O-])CC1CC1>>[O-]/C(O)=C\C1CC1  52.1 ± 0.3  +22.9 ± 0.3
O=C1NCN2CC12>>OC1=NCN2CC12  52.5 ± 0.5  +10.3 ± 0.5
NC(C(=O)Cl)C(=S)Cl>>N/C(C(=O)Cl)=C(/S)Cl  52.8 ± 0.6  -1.6 ± 0.6
CN[SiH2]CC(=S)BO>>CN[SiH2]/C=C(\S)BO  53.1 ± 0.6  +3.8 ± 0.6
O=C([O-])COc1ccccc1>>[O-]/C(O)=C\Oc1ccccc1  53.1 ± 0.5  +25.5 ± 0.4
CC(=O)CCC(=O)[O-]>>CC(=O)C/C=C(\[O-])O  53.4 ± 0.3  +20.5 ± 0.3
CC(C)CC(=O)[O-]>>CC(C)/C=C(\[O-])O  53.5 ± 0.3  +24.1 ± 0.3
O=C([O-])CCF>>[O-]/C(O)=C\CF  54.6 ± 0.4  +18.5 ± 0.4
C[SiH2]C/C=C(/N)F>>C[SiH2]CCC(=N)F  63.0 ± 0.5  -9.1 ± 0.5
CC1=CC(=O)CCCO1>>CC1=CC(O)=CCCO1  63.3 ± 0.4  +9.8 ± 0.4
CCN/C(P)=C/O>>CCNC(P)C=O  65.5 ± 0.5  -4.2 ± 0.5
N=C(N)C1CCCO1>>NC(N)=C1CCCO1  67.5 ± 0.6  +9.9 ± 0.6
O=C1COBCS1>>OC1=COBCS1  67.6 ± 0.5  +15.3 ± 0.5
C=C1CCC(=O)C(=S)O1>>C=C1CC=C(O)C(=S)O1  69.5 ± 0.6  -3.2 ± 0.6
CC(C)C/C=C\N>>CC(C)CCC=N  70.4 ± 0.5  -0.9 ± 0.5
CCC(C)(C)CC(C)=O>>CCC(C)(C)/C=C(/C)O  72.2 ± 0.4  +11.5 ± 0.4
C[BH2-]/[O+]=C(/F)CCC(C)=O>>C[BH2-]/[O+]=C(/F)C/C=C(/C)O  73.4 ± 0.7  +8.7 ± 0.7
CCC(=O)C(C)CF>>C/C=C(\O)C(C)CF  74.4 ± 0.6  +10.0 ± 0.6